Computed reactions, easiest found (gas phase, no zero-point energy; reactants and products apart; closed-shell steps only)

reactant: CNP(F)/C(F)=N/N1N=CN1
product: CNP(F)/C(F)=N/N=N/C=N
barrier: 16.9 ± 0.8 kcal/mol
reaction energy: -28.4 ± 0.8 kcal/mol

reactant: CNP(F)/C(F)=N/N1N=CN1
product: C1=NN=N1.CNP(F)C(=N)F
barrier: 58.7 ± 2.2 kcal/mol
reaction energy: 27.1 ± 0.8 kcal/mol

reactant: CNP(F)/C(F)=N/N1N=CN1
product: C/N=P/C(F)=N/N1N=CN1.F
barrier: 63.3 ± 0.8 kcal/mol
reaction energy: 44.4 ± 0.8 kcal/mol

* * *

reactant: O=CC([SiH3])C(=S)S
product: O/C=C\[SiH3].S=C=S
barrier: 28.2 ± 0.5 kcal/mol
reaction energy: 2.5 ± 0.5 kcal/mol

reactant: O=CC([SiH3])C(=S)S
product: O=C/C=C(/[S-])[SH+][SiH3]
barrier: 40.3 ± 0.5 kcal/mol
reaction energy: 20.6 ± 0.5 kcal/mol

reactant: O=CC([SiH3])C(=S)S
product: O=CC([SiH3])=C(S)S
barrier: 48.7 ± 0.5 kcal/mol
reaction energy: 3.1 ± 0.5 kcal/mol

reactant: O=CC([SiH3])C(=S)S
product: C=O.SC1=C[SiH2]S1
barrier: 53.3 ± 0.5 kcal/mol
reaction energy: 10.6 ± 0.5 kcal/mol

reactant: O=CC([SiH3])C(=S)S
product: O/C=C(\[SiH3])C(=S)S
barrier: 57.2 ± 0.5 kcal/mol
reaction energy: 0.4 ± 0.5 kcal/mol

* * *

reactant: C=C(OC)C1C=C1OCC
product: C=C.C=C(OC)C1CC1=O
barrier: 47.5 ± 0.4 kcal/mol
reaction energy: -1.9 ± 0.4 kcal/mol

reactant: C=C(OC)C1C=C1OCC
product: CCO[C]C1C=C(OC)C1
barrier: 52.3 ± 0.5 kcal/mol
reaction energy: 15.7 ± 0.4 kcal/mol

reactant: C=C(OC)C1C=C1OCC
product: C=C(OC)C1C/C1=[O+]\[CH-]C
barrier: 64.9 ± 0.4 kcal/mol
reaction energy: 33.6 ± 0.4 kcal/mol

* * *

reactant: CO/C=C/C(N)(N)ON
product: CO/C=C/C(=N)N.NO
barrier: 41.3 ± 0.6 kcal/mol
reaction energy: 5.4 ± 0.6 kcal/mol

* * *

reactant: CC(=S)C1(O)SS1
product: CC1(S)SSC1=O
barrier: 19.6 ± 0.5 kcal/mol
reaction energy: -16.1 ± 0.5 kcal/mol

reactant: CC(=S)C1(O)SS1
product: CC(=S)SC(O)=S
barrier: 45.6 ± 2.1 kcal/mol
reaction energy: -10.6 ± 0.5 kcal/mol

reactant: CC(=S)C1(O)SS1
product: C=C(S)C1(O)SS1
barrier: 64.1 ± 0.5 kcal/mol
reaction energy: 6.3 ± 0.5 kcal/mol

* * *

reactant: CC[C@@](CCN)(OC)[C@H](N)O
product: CCC(C=O)(CCN)OC.N
barrier: 42.1 ± 0.8 kcal/mol
reaction energy: 8.6 ± 0.8 kcal/mol

* * *

reactant: C/C(ON)=C(C)/C(C)=N/O
product: CC1=C(C)C(C)(NO)NO1
barrier: 48.2 ± 0.7 kcal/mol
reaction energy: -9.0 ± 0.7 kcal/mol

reactant: C/C(ON)=C(C)/C(C)=N/O
product: CC1=C(C)N(O)NOC1C
barrier: 70.0 ± 2.1 kcal/mol
reaction energy: 10.0 ± 0.7 kcal/mol

* * *

reactant: CC1=C(N)ON1F.N=C1C=NCO1
product: CC1C(=N)ON1F.N#C/C=N\CO
barrier: 39.6 ± 0.9 kcal/mol
reaction energy: -2.7 ± 0.9 kcal/mol